Isomers, calculated energies in kcal/mol (electronic energies, gas phase; best shapes found)

| isomer | energy |
|---|---|
| C=C1SCC(O)=NC1O | 0.0 |
| O/C=C1\CN=C(O)CS1 | 2.1 ± 0.6 |
| C/C(O)=N\CC(=S)C=O | 9.9 ± 0.6 |
| CC(=O)N1CC(=S)C1O | 11.3 ± 0.6 |
| C/C(O)=N/CC(=S)C=O | 11.5 ± 0.6 |
| C=C(O)NCC(=S)C=O | 21.4 ± 0.6 |
| C=C(O)N1CC(=S)C1O | 33.4 ± 0.6 |

| isomer | energy |
|---|---|
| C#CC(O)(C(=N)S)C(=S)CC | 0.0 |
| CC[C-]1[S+]=C2CSC(=N)C21O | 6.9 ± 0.8 |
| CC[C-]1[S+]=C2CN=C(S)C21O | 16.8 ± 0.8 |
| CCC(=S)C12[OH+][C-]1CSC2=N | 29.9 ± 0.8 |

| isomer | energy |
|---|---|
| N=C1C=NO1 | 0.0 |
| N=C=CN=O | 12.1 ± 0.3 |
| [C-]#[N+]OC=N | 19.3 ± 0.4 |

| isomer | energy |
|---|---|
| C[C@@H]1CO[C@](O)(S)[C@@H](C)C1 | 0.0 |
| C[C@H](CO)C[C@H](C)C(=O)S | 1.3 ± 0.7 |
| C[C@H](CO)C[C@H](C)C(O)=S | 3.6 ± 0.7 |

| isomer | energy |
|---|---|
| NNC(=S)N[SiH3] | 0.0 |
| N/N=C(/S)N[SiH3] | 15.2 ± 0.4 |
| NN/C(S)=N\[SiH3] | 19.0 ± 0.4 |
| N[NH2+]/C([S-])=N/[SiH3] | 27.8 ± 0.4 |
| N/N=C(\[S-])[NH2+][SiH3] | 30.0 ± 0.4 |

| isomer | energy |
|---|---|
| CC1=C[C@@]2(C)CON(C)[C@@H]12 | 0.0 |
| CON1CCC2=C[C@@H](C)[C@@H]21 | 17.9 ± 0.7 |
| C=C1C=C(C)C1N(C)OC | 20.0 ± 0.7 |
| C=C=C/C(C)=C/N(C)OC | 24.1 ± 0.7 |

| isomer | energy |
|---|---|
| COc1ccc(NC(N)=S)cc1 | 0.0 |
| COc1ccc(NC(=N)S)cc1 | 14.8 ± 0.8 |
| COC1=CC/C(=N/C(N)=S)C=C1 | 27.7 ± 0.8 |
| COc1ccc(/N=C(/[NH3+])[S-])cc1 | 27.8 ± 0.8 |
| COc1ccc([NH2+]C(=N)[S-])cc1 | 30.0 ± 0.8 |
| COC1C=CC(=NC(N)=S)C=C1 | 31.8 ± 0.8 |
| COC1=CC/C(=[NH+]\C(=N)[S-])C=C1 | 45.8 ± 0.8 |

| isomer | energy |
|---|---|
| CCNC(=S)Nc1ccc(N)cc1 | 0.0 |
| CCN/C(S)=N/c1ccc(N)cc1 | 7.8 ± 0.9 |
| CCN1C(=S)N[C@@H]2C=CC(N)=C[C@H]21 | 21.6 ± 0.9 |
| CCNC(=S)/N=C1\C=CC(N)=CC1 | 24.9 ± 0.9 |

| isomer | energy |
|---|---|
| C=C/C(=N/C)OC(=O)F | 0.0 |
| C=N/C(=C/C)OC(=O)F | 3.5 ± 0.6 |
| CC=C=NCOC(=O)F | 10.7 ± 0.6 |

| isomer | energy |
|---|---|
| C=CC/C=[O+]/C(C)(C)C | 0.0 |
| C=CC1C[O+]1C(C)(C)C | 21.1 ± 0.4 |
| C=CC1C[O+]1CC(C)C | 28.1 ± 0.4 |